Computed reactions, easiest found (gas phase, electronic energies; reactants and products apart; closed-shell steps only)

CC1NOC=C(P)C1(C)C

| product | barrier (kJ/mol) | reaction energy (kJ/mol) | kind |
|---|---|---|---|
| CC(C)=C(P)C=O.CC=N | 149 ± 3 | -41 ± 3 | retro-[4+2] cycloaddition |
| CC(=N)C(C)(C)C(P)C=O | 185 ± 3 | -140 ± 3 |  |
| CC1NOCC(=P)C1(C)C | 250 ± 3 | +23 ± 3 | [1,3] hydrogen shift |
| CC(C)(/C(P)=C\O)C1CN1 | 294 ± 3 | -35 ± 3 |  |
| C/C=N/O/C=C(/P)C(C)C | 358 ± 9 | +35 ± 3 |  |


CC1=C2[C@H](F)O[C@]2(C)O1

| product | barrier (kJ/mol) | reaction energy (kJ/mol) | kind |
|---|---|---|---|
| CC(=O)C1=C(C)OC1F | 26 ± 3 | -184 ± 3 | ring opening |
| C[C@]12OC=C1[C@@](C)(F)O2 | 155 ± 3 | +9 ± 3 | [1,3] shift of a group |


N#C/C=C(\O)CBr

| product | barrier (kJ/mol) | reaction energy (kJ/mol) | kind |
|---|---|---|---|
| N=C=CC(=O)CBr | 180 ± 2 | +65 ± 2 | [1,5] hydrogen shift |
| C=C(O)C(Br)C#N | 220 ± 9 | +44 ± 2 | [1,3] shift of a group |
| N#C[C@H]1C[C@]1(O)Br | 265 ± 9 | +70 ± 2 |  |
| N#CCC(=O)CBr | 274 ± 2 | -11 ± 2 | [1,3] hydrogen shift |
| N#CC=C=CBr.O | 356 ± 2 | +159 ± 2 | loss of water |
| CBr.N#CC=C=O | 407 ± 2 | +93 ± 2 | loss of bromomethane |


CCN1CC1C.CNSC(=N)N

| product | barrier (kJ/mol) | reaction energy (kJ/mol) | kind |
|---|---|---|---|
| CCNC(C)CCNSC(=N)N | 377 ± 9 | -132 ± 4 |  |


C=CCC/C(O)=C/C(=O)OC

| product | barrier (kJ/mol) | reaction energy (kJ/mol) | kind |
|---|---|---|---|
| C=CCCC(=O)C=C=O.CO | 147 ± 2 | +158 ± 2 | loss of methanol |
| C=CCC(C(=C)O)C(=O)OC | 172 ± 2 | +49 ± 2 | [3,3] sigmatropic shift |
| C=C[C@H]1C[C@]1(O)/C=C(\O)OC | 315 ± 2 | +197 ± 2 |  |
| C=C(O)CC(=O)OC.C=C=C | 317 ± 2 | +192 ± 2 |  |
| C=CCC.COC(=O)C=C=O | 423 ± 2 | +109 ± 2 |  |


C=CN(C)C(C)F

| product | barrier (kJ/mol) | reaction energy (kJ/mol) | kind |
|---|---|---|---|
| C/C=N\C.C=CF | 296 ± 2 | +115 ± 2 |  |
| C=CF.C=CNC | 326 ± 2 | +119 ± 2 |  |
| C=C[NH+]([CH2-])C(C)F | 378 ± 2 | +299 ± 2 | [1,2] hydrogen shift |


FC(=S)SC(=S)C12CN1C2

| product | barrier (kJ/mol) | reaction energy (kJ/mol) | kind |
|---|---|---|---|
| C=NC(=C)C(=S)SC(F)=S | 150 ± 3 | -106 ± 3 |  |
| FC(=S)C12CN1C2.S=C=S | 186 ± 3 | -49 ± 3 |  |
| C=NC1=C(SC(F)=S)SC1 | 197 ± 3 | -105 ± 3 |  |
| FC(=S)SN1CC(=C=S)C1 | 203 ± 9 | -25 ± 3 |  |
| CC1(C(=S)SC(F)=S)C=N1 | 316 ± 9 | -38 ± 3 |  |


Br[C]C1=CC1.O[C@H]1C[C@@]1(S)Br

| product | barrier (kJ/mol) | reaction energy (kJ/mol) | kind |
|---|---|---|---|
| BrC1=C2CC12.O[C@H]1C[C@@]1(S)Br | 49 ± 3 | -108 ± 3 |  |